Isomers, calculated energies in kJ/mol (gas phase, electronic energies; best shapes found; machine-learned potential)

CC/C(C)=C(/P)C=O  0
C/C=C(/C)C(=P)CO  53 ± 2
C=C/C(C)=C(/P)CO  58 ± 2
C/C=C(/C)C1(P)CO1  102 ± 2

C[C@H]1C[C@](C)(CN)N[C@@]1(C)O  0
C[C@H]1C[C@@](C)(N)[C@H](N)[C@]1(C)O  21 ± 3
CC(=O)[C@@H](C)C[C@@](C)(N)CN  23 ± 3

CCC(OC)SC=O  0
CO[C@H](S)[C@H](C)C=O  28 ± 2
CO[C@H](O)[C@@H](C)C=S  35 ± 2
CO[C@@H]1S[C@@H](O)[C@H]1C  41 ± 2
CO/C=C(\C)C(O)S  58 ± 2

CNB1CC(C)N1  0
CN=BNC(C)C  57 ± 2
CN/B=N/C(C)C  59 ± 2
C/N=[B-]1\CC(C)[NH2+]1  164 ± 2
C=[B-](NC)/[NH+]=C\C  171 ± 2
CN[B-]1=CC(C)[NH2+]1  189 ± 2

CC(F)C[Si](N)(O)O  0
C[C@@H](F)[C@H](N)[SiH](O)O  153 ± 2
C[C-](F)C([NH3+])[SiH](O)O  424 ± 2

CSN1CCCC1(N)F  0
CS/N=C(\N)CCCF  25 ± 3
CSNCCCC(=N)F  59 ± 3

C[C@@H]1C[C@@H](C)[Si@@H](F)N1  0
C/C(=C/C(C)N)[SiH2]F  162 ± 2
C[C@@H]1C[C@@](C)(F)[SiH2]N1  238 ± 2
CC1(F)CCCN[SiH2]1  239 ± 2
C=CCC(C)(F)[SiH2]N  283 ± 2

C=C(O)C(=O)C(C)CC  0
CC/C=C(\OC)C(C)=O  68 ± 2
C=C(O)/C(=C/CC)OC  112 ± 2
CCC1CC(O)=C1OC  143 ± 2

CC1=C(O)COC1(F)F  0
CO/C(F)=C(\C)C(=O)F  39 ± 3
COC(F)(F)C(C)=C=O  69 ± 3
C=C(C=O)C(F)(F)OC  75 ± 3
COC(F)(F)C1CC1=O  150 ± 3

CC(=O)[C@@H](O)[C@@H](C)S  0
CC(=O)C(C)(S)CO  7 ± 2
C[C@@]1(O)[C@@H](O)[C@@]1(C)S  108 ± 2
C[C-]([SH2+])C(C)(O)C=O  292 ± 2